Calculated reactions (gas phase, electronic energies; relative to separate molecules; closed-shell steps only; machine-learned potential)

CC([SiH3])CF
1. C=CC.F[SiH3]; barrier 34.1 ± 0.4 kcal/mol
2. C=C(C)[SiH3].F; barrier 59.8 ± 0.4 kcal/mol
3. F.[SiH3]C1CC1; barrier 84.9 ± 0.4 kcal/mol
4. CC(=[SiH2])CF.[H][H]; barrier 92.4 ± 0.4 kcal/mol
CCCCC(=N)SC
1. CCCCC#N.CS; barrier 61.7 ± 0.6 kcal/mol
2. CCCCC(=S)NC; barrier 64.1 ± 0.6 kcal/mol
3. CCCC.CSC#N; barrier 102.2 ± 0.6 kcal/mol
CC(C)/N=C/CF
1. CC(C)N/C=C/F; barrier 66.6 ± 0.5 kcal/mol
2. C=CC.N=CCF; barrier 71.6 ± 0.5 kcal/mol
3. C=C=NC(C)C.F; barrier 78.6 ± 0.6 kcal/mol
4. CCC.N#CCF; barrier 80.1 ± 2.1 kcal/mol
5. C=CN=C(C)C.F; barrier 86.6 ± 0.6 kcal/mol
N#CON1COC=C1[SiH3]
1. N=C=O.[SiH3]c1cocn1; barrier 1.0 ± 0.6 kcal/mol
2. N#COC1OCN=C1[SiH3]; barrier 6.0 ± 0.7 kcal/mol
CNC(C)CBr.C[C@H]1CS[C@@H]1C
1. C/N=C(/C)CBr.CC(C)C(C)S; barrier 58.7 ± 0.8 kcal/mol
CNN(C)C(C)(O)C=S
1. CNN(C)[C@]1(C)O[C@@H]1S; barrier 52.0 ± 0.6 kcal/mol
2. CN1SCC(C)(O)N1C; barrier 59.0 ± 0.7 kcal/mol
3. C=S.CNN(C)C(C)=O; barrier 66.7 ± 0.6 kcal/mol
4. CC(=O)C=S.CNNC; barrier 71.4 ± 0.6 kcal/mol
5. C.CNN(C)C(=O)C=S; barrier 86.4 ± 0.6 kcal/mol
CC/C(OC)=C(\O)CCN
1. CCC(OC)C(=O)CCN; barrier 68.8 ± 0.7 kcal/mol
2. C.C=C(OC)C(=O)CCN; barrier 71.4 ± 0.7 kcal/mol
3. CCC(=C=CCN)OC.O; barrier 84.6 ± 0.7 kcal/mol
4. CC=C=C(O)CCN.CO; barrier 84.8 ± 0.7 kcal/mol
CCO/C(Cl)=C\N=C=NC
1. C=C.CN=C=NCC(=O)Cl; barrier 40.8 ± 0.7 kcal/mol
2. CCOC#CN=C=NC.Cl; barrier 63.6 ± 0.7 kcal/mol
3. C=NC1=N[C@H]1[C@@H](Cl)OCC; barrier 64.3 ± 0.7 kcal/mol
4. CCOC(Cl)/C=N\C1=NC1; barrier 67.5 ± 0.7 kcal/mol